Loss of methane: 7 computed examples (gas phase, electronic energies; products apart; closed-shell steps only; machine-learned potential)

(reaction energy, barrier; kcal/mol)
CCNP → C.C=[NH+][PH-]: 35.1 ± 0.3, 75.7 ± 0.3
CC(=C=CO)C1CN(N)CO1 → C.NN1COC(C#CC=O)C1: 18.8 ± 0.8, 85.2 ± 0.8
CNC(NC)=C(C)N → C.C/N=C(/[C]N)NC: 38.9 ± 0.6, 87.6 ± 0.6
C=COCC(C)(N)N → C.C=COCC(=N)N: 8.4 ± 0.6, 89.1 ± 0.6
CCCCCN=C(C)C → C.C=CCCN=C(C)C: 20.9 ± 0.6, 96.7 ± 2.1
C[Si](C)(C)[C@H]1N[C@@H]1c1ccncc1 → C.C[Si](C)=C1NC1c1ccncc1: 56.3 ± 0.9, 102.1 ± 0.9
CCOCC(C)/C(C)=N/C → C.CCOCC(C)=C=NC: 28.9 ± 0.7, 111.1 ± 0.7